Computed barriers and reaction energies (gas phase, no zero-point energy; relative to separate molecules; ±4 kJ/mol)

reactant: [ClH:3].c1ccc(C2CC[CH:1]=[CH:2]2)cc1
product: c1ccc([C@H]2CC[CH2:1][C@H:2]2[Cl:3])cc1
bonds: broken Cl3–H4; formed C1–H4, C2–Cl3
reaction energy: -71 kJ/mol
barrier: 148 kJ/mol

reactant: [ClH:3].c1ccc(C2CC[CH:1]=[CH:2]2)cc1
product: c1ccc([C@H]2CC[C@H:1]([Cl:3])[CH2:2]2)cc1
bonds: broken Cl3–H4; formed C1–Cl3, C2–H4
reaction energy: -76 kJ/mol
barrier: 161 kJ/mol